Loss of hydrogen bromide, calculated barrier (electronic energies, gas phase; closed-shell steps only)

(barrier; kcal/mol)
C/C(P)=C(\C)C(N)(Br)C=O>>Br.C/C(P)=C(\C)C(=N)C=O  17.5 ± 0.7
CCS/C(C#N)=C(/N)Br>>Br.CCSC(=C=N)C#N  51.0 ± 0.7
C/C(=C/N)CC(C)Br>>Br.C=CC/C(C)=C\N  54.0 ± 0.6
C[C@@H]1OC[C@@H](Br)[C@@H]1N>>Br.C[C@@H]1OC=C[C@@H]1N  55.6 ± 0.6
CC(=O)C(CN)CBr>>Br.C=C(CN)C(C)=O  56.2 ± 0.6
C#C/C(Br)=C\C>>Br.C#CC#CC  66.0 ± 2.0